Calculated reactions, lowest barriers found (electronic energies, gas phase; reactants and products apart; closed-shell steps only; machine-learned potential)

From OP(S)C1=C=CCCO1
1. OP(=S)=C1C=CCCO1; reaction energy -36.2 ± 0.6 kcal/mol; barrier 4.8 ± 0.6 kcal/mol
2. C=CC#CP(O)S.C=O; reaction energy +2.7 ± 0.7 kcal/mol; barrier 29.3 ± 0.7 kcal/mol
3. O=PC1=C=CCCO1.S; reaction energy +31.6 ± 0.6 kcal/mol; barrier 42.9 ± 0.6 kcal/mol

From C=C1C(=O)SCN1CC
1. C=C.CC1=NCSC1=O; reaction energy +11.2 ± 0.6 kcal/mol; barrier 49.8 ± 0.7 kcal/mol
2. C=C(C=O)N(C=S)CC; reaction energy +13.4 ± 0.6 kcal/mol; barrier 75.2 ± 0.7 kcal/mol
3. CC[n+]1csc([O-])c1C; reaction energy +0.8 ± 0.6 kcal/mol; barrier 77.4 ± 0.6 kcal/mol
4. C=C.C=C1NCSC1=O; reaction energy +24.3 ± 0.6 kcal/mol; barrier 80.4 ± 0.6 kcal/mol
5. OC1=C2CCCN2CS1; reaction energy +9.9 ± 0.6 kcal/mol; barrier 95.5 ± 0.8 kcal/mol

From CPC(=O)F.N=CC(=O)SN
1. C/P=C(\F)OC(N)C(=O)SN; reaction energy +7.6 ± 0.8 kcal/mol; barrier 20.8 ± 0.8 kcal/mol
2. C/P=C(\F)OC(O)(C=N)SN; reaction energy +21.1 ± 0.8 kcal/mol; barrier 34.0 ± 0.8 kcal/mol

From CN1/C(=C\N)C1O
1. C/N=C1\[C@H](N)[C@H]1O; reaction energy +3.6 ± 0.5 kcal/mol; barrier 27.4 ± 0.5 kcal/mol

From C/C([SiH3])=C(\F)C#CF
1. CC(=[SiH2])C(F)=C=CF; reaction energy +2.9 ± 0.6 kcal/mol; barrier 27.2 ± 0.6 kcal/mol
2. CC1[SiH2]C(F)=C=C1F; reaction energy -5.0 ± 0.6 kcal/mol; barrier 58.6 ± 0.6 kcal/mol
3. C=C([SiH3])C(F)=C=CF; reaction energy -12.2 ± 0.6 kcal/mol; barrier 67.7 ± 0.6 kcal/mol

From NOC(F)C=O.O=CC(Cl)NO
1. NO[C@H](F)[C@@H](O)O/C=C(/Cl)NO; reaction energy -7.1 ± 0.8 kcal/mol; barrier 33.9 ± 0.9 kcal/mol
2. NO[C@H](F)[C@@H](O)ON[C@@H](Cl)C=O; reaction energy -18.4 ± 0.8 kcal/mol; barrier 37.5 ± 0.8 kcal/mol
3. NO/C(F)=C\O[C@H](O)[C@H](Cl)NO; reaction energy +0.8 ± 0.8 kcal/mol; barrier 42.4 ± 0.8 kcal/mol

From C=CC1=C(C)CC(F)NC1
1. C[C@]12CC=C1CN[C@@H](F)C2; reaction energy +17.0 ± 0.7 kcal/mol; barrier 55.6 ± 0.7 kcal/mol
2. C=C1CC(F)NCC12CC2; reaction energy +13.6 ± 0.7 kcal/mol; barrier 76.1 ± 2.1 kcal/mol
3. C/C=C1\[C@H]2N[C@H](F)C[C@@]12C; reaction energy +25.3 ± 0.7 kcal/mol; barrier 79.0 ± 2.1 kcal/mol
4. C=CC(C/N=C\F)=C(C)C; reaction energy +19.1 ± 0.7 kcal/mol; barrier 110.5 ± 0.7 kcal/mol

From C=CCC(C=[OH+])C(C)(C)C
1. C=CC/[O+]=C\CC(C)(C)C; reaction energy +5.8 ± 0.4 kcal/mol; barrier 56.0 ± 0.4 kcal/mol

From C[C@H]1S[C@@]2(O)C(=O)N2[C@@H]1C
1. C[C@H]1N=C(O)C(=O)S[C@@H]1C; reaction energy -34.0 ± 0.7 kcal/mol; barrier 10.3 ± 0.7 kcal/mol
2. C[C@H]1N=C(O)S[C@@H]1C.[C-]#[O+]; reaction energy -30.5 ± 0.7 kcal/mol; barrier 25.5 ± 0.7 kcal/mol
3. C[C@@H](S)[C@@H](C)N1C(=O)C1=O; reaction energy +2.5 ± 0.7 kcal/mol; barrier 46.2 ± 0.7 kcal/mol

From CN(C)N(C)C1(O)CCO1
1. CN(C)N(C)C(=O)CCO; reaction energy -25.6 ± 0.7 kcal/mol; barrier 24.8 ± 0.7 kcal/mol
2. C=C.CN(C)N(C)C(=O)O; reaction energy -11.8 ± 0.7 kcal/mol; barrier 56.2 ± 0.7 kcal/mol
3. CN(C)N(C)/C(O)=C/CO; reaction energy -2.1 ± 0.7 kcal/mol; barrier 60.1 ± 0.7 kcal/mol

From CC(=C=N)C(S)N=N
1. CC1=C([NH-])[NH+]=NC1S; reaction energy +4.2 ± 2.1 kcal/mol; barrier 18.2 ± 0.6 kcal/mol
2. CC(=C=N)C([S-])[NH+]=N; reaction energy +18.9 ± 0.6 kcal/mol; barrier 31.9 ± 0.6 kcal/mol
3. C/C(C#N)=C\N=N.S; reaction energy -9.8 ± 0.6 kcal/mol; barrier 42.8 ± 0.6 kcal/mol
4. CC(=C=N)/C(S)=N\N; reaction energy -9.1 ± 0.6 kcal/mol; barrier 65.0 ± 0.6 kcal/mol
5. C[C@]1([C@H](S)N=N)C=N1; reaction energy +17.2 ± 0.6 kcal/mol; barrier 66.2 ± 0.6 kcal/mol

From CC[C@]1(CPOC)C[C@H]1C
1. C=CC(C)(CC)CPOC; reaction energy -3.1 ± 0.7 kcal/mol; barrier 81.8 ± 0.7 kcal/mol
2. C=POC.CC[C@@H]1C[C@H]1C; reaction energy +18.7 ± 0.7 kcal/mol; barrier 91.0 ± 2.1 kcal/mol